Calculated reactions, lowest barriers found (gas phase, electronic energies; reactants and products apart; closed-shell steps only; from a machine-learned potential, ±0.6 kcal/mol)

Start: CC(=O)NC(C)(O)Cl

| product | barrier (kcal/mol) | reaction energy (kcal/mol) | kind |
|---|---|---|---|
| CC(=O)NC(C)=O.Cl | 21.4 | 1.6 | loss of hydrogen chloride |
| CC(=N)O.CC(=O)Cl | 21.9 | 18.2 |  |
| CC(=O)/N=C(\C)O.Cl | 27.8 | 14.9 | loss of hydrogen chloride |

Start: C=CN(C)CC(=O)Cl

| product | barrier (kcal/mol) | reaction energy (kcal/mol) | kind |
|---|---|---|---|
| C/C=[N+](C)\C=C(/[O-])Cl | 39.0 | 9.1 | [1,4] hydrogen shift |
| C=CN(C)CCl.[C-]#[O+] | 39.8 | 6.6 | loss of carbon monoxide |
| C=C(Cl)OC/C=N/C | 54.7 | 21.0 | [3,3] sigmatropic shift |
| C=C(Cl)OC/C=N\C | 57.5 | 25.7 | [3,3] sigmatropic shift |
| C=C(O)Cl.C=CN=C | 67.0 | 35.4 |  |
| C=CN(C)/C=C(/O)Cl | 74.8 | 19.9 | [1,3] hydrogen shift |

Start: BO.O=S(=O)(Cl)CC(F)F

| product | barrier (kcal/mol) | reaction energy (kcal/mol) | kind |
|---|---|---|---|
| O=[SH](Cl)(CC(F)F)OBO | 32.0 | 1.2 | addition |
| BCl.O=S(=O)(O)CC(F)F | 43.1 | 3.7 |  |
| O=[SH](=O)CC(F)F.OBCl | 44.1 | -29.2 |  |
| BOS(=O)(O)(Cl)CC(F)F | 52.2 | 45.8 | addition |

Start: Br.C=C(C)CS(=O)(=O)Cl

| product | barrier (kcal/mol) | reaction energy (kcal/mol) | kind |
|---|---|---|---|
| CC(C)(Br)CS(=O)(=O)Cl | 35.6 | -19.4 | addition |
| CC(CBr)CS(=O)(=O)Cl | 40.1 | -18.7 | addition |
| C=C(C)CBr.O=S(O)Cl | 46.0 | 1.9 |  |
| C=C(C)CS(=O)(=O)Br.Cl | 48.6 | -1.9 |  |

Start: CCC1=CN1F.O=COC1CC1

| product | barrier (kcal/mol) | reaction energy (kcal/mol) | kind |
|---|---|---|---|
| C/C=C1/[C@H]([C@@H](O)OC2CC2)N1F | 41.5 | -8.3 | addition |

Start: C=C(C=O)SC.CCC(Br)OBr

| product | barrier (kcal/mol) | reaction energy (kcal/mol) | kind |
|---|---|---|---|
| CCC(Br)(C/C(=C\O)SC)OBr | 57.8 | -17.5 | addition |
| CS/C(=C/O)C[C@H](C)[C@@H](Br)OBr | 58.4 | -12.9 | addition |